Computed reactant, transition state and product (electronic energies, gas phase; from a machine-learned potential, ±2 kJ/mol)

C#CC(=C)[C@@H]1O[C@@H]1Br → C#C/C(=C/C=O)CBr

13
reactant, positions in Å
C 2.0 -1.8 1.0
C 1.4 -0.9 0.5
C 0.6 0.2 0.0
C 1.1 1.1 -0.8
C -0.8 0.3 0.6
O -1.6 -0.9 0.5
C -2.0 0.2 -0.3
Br -1.9 0.1 -2.2
H 2.6 -2.6 1.4
H 2.1 1.1 -1.2
H 0.4 1.9 -1.2
H -0.9 0.8 1.5
H -2.9 0.7 0.0

13
transition state, 167 kJ/mol above the reactant
C 2.4 -1.4 1.2
C 1.5 -0.7 0.7
C 0.5 0.2 0.1
C 0.8 0.8 -1.1
C -0.7 0.3 0.7
O -2.2 -1.1 0.3
C -2.0 0.2 -0.0
Br -1.5 0.2 -2.3
H 3.1 -2.0 1.6
H 1.7 0.7 -1.6
H 0.2 1.7 -1.3
H -0.9 0.2 1.8
H -2.8 0.9 -0.2

13
product, -107 kJ/mol relative to the reactant
C 2.6 -1.1 0.6
C 1.6 -0.6 0.4
C 0.3 -0.0 0.1
C 0.2 0.8 -1.1
C -0.8 -0.3 0.9
O -3.1 -0.1 1.4
C -2.1 0.2 0.6
Br 0.0 -0.2 -2.7
H 3.6 -1.5 0.8
H 1.2 1.4 -1.2
H -0.6 1.5 -1.1
H -0.7 -1.0 1.7
H -2.3 0.8 -0.3

Bond lengths, start to saddle to product (Å; atoms in order): C5–O6 1.44, 2.00, 2.35; C7–Br8 1.91, 2.37, 4.03; C4–Br8 3.44, 2.66, 1.95